Calculated reactions, lowest barriers found (gas phase, no zero-point energy; relative to separate molecules; machine-learned potential, ±0.3 kcal/mol)

{"reactant": "C#CC1CCC1.CO", "reactions_kcal_mol": [{"product": "C=C(OC)C1CCC1", "barrier": 47.0, "reaction_energy": -35.0, "type": "addition"}, {"product": "CO/C=C/C1CCC1", "barrier": 50.2, "reaction_energy": -31.5, "type": "addition"}]}